Calculated reactions, lowest barriers found (electronic energies, gas phase; products apart; closed-shell steps only)

Start: OB(O)[C@@H]1O[C@H]1Oc1ccccc1

| product | barrier (kcal/mol) | reaction energy (kcal/mol) |
|---|---|---|
| O=C[C@@H](B(O)O)[C@H]1C=CC=CC1=O | 53.0 ± 0.9 | -12.7 ± 0.9 |
| O=CC(Oc1ccccc1)B(O)O | 56.0 ± 0.9 | -17.5 ± 0.9 |
| O=C(CB(O)O)Oc1ccccc1 | 62.6 ± 2.2 | -40.8 ± 0.9 |
| OB(O)[C@@H]1O[C@H]1OC1=CC=C=CC1 | 114.4 ± 1.0 | 77.0 ± 0.9 |

Start: FC(F)(F)[C@@H]1O[C@@H]1c1ccc(Cl)cc1

| product | barrier (kcal/mol) | reaction energy (kcal/mol) |
|---|---|---|
| O=C(Cc1ccc(Cl)cc1)C(F)(F)F | 56.6 ± 2.3 | -20.4 ± 1.0 |

Start: FC(F)(F)[C@@H]1O[C@H]1Oc1ccccc1

| product | barrier (kcal/mol) | reaction energy (kcal/mol) |
|---|---|---|
| O=C(COc1ccccc1)C(F)(F)F | 56.9 ± 1.0 | -11.0 ± 1.0 |
| F.FC(F)=C1OC1Oc1ccccc1 | 90.9 ± 1.0 | 45.7 ± 1.0 |
| O=C1OC1C(F)(F)F.c1ccccc1 | 100.2 ± 1.0 | 8.5 ± 1.0 |